Easiest reactions found, calculated (gas phase, electronic energies; reactants and products apart; closed-shell steps only; from a machine-learned potential)

reactant: CC/C=C/C(=C(\C)S)C(C)N
product: C=C(S)/C(=C\CCC)C(C)N
reaction energy: 12 ± 3 kJ/mol
barrier: 166 ± 3 kJ/mol

reactant: CC/C=C/C(=C(\C)S)C(C)N
product: CC/C=C/[C@]1([C@@H](C)S)N[C@H]1C
reaction energy: 44 ± 3 kJ/mol
barrier: 352 ± 3 kJ/mol

reactant: CC/C=C/C(=C(\C)S)C(C)N
product: C/C=C\C=C(/[C@@H](C)N)[C@H](C)S
reaction energy: 4 ± 3 kJ/mol
barrier: 394 ± 3 kJ/mol

reactant: CC/C=C/C(=C(\C)S)C(C)N
product: C.CC/C=C/C(=C=S)C(C)N
reaction energy: 85 ± 3 kJ/mol
barrier: 425 ± 3 kJ/mol

---

reactant: CC1(CN)CCN([SiH2]CO)C1
product: C=O.CC1(CN)CC[N+](=[SiH-])C1.[H][H]
reaction energy: 264 ± 3 kJ/mol
barrier: 294 ± 3 kJ/mol

reactant: CC1(CN)CCN([SiH2]CO)C1
product: C.NCC1=CCN([SiH2]CO)C1
reaction energy: 86 ± 3 kJ/mol
barrier: 396 ± 9 kJ/mol

reactant: CC1(CN)CCN([SiH2]CO)C1
product: C=N.CC1CCN([SiH2]CO)C1
reaction energy: 102 ± 3 kJ/mol
barrier: 445 ± 3 kJ/mol

reactant: CC1(CN)CCN([SiH2]CO)C1
product: C=C(CN)CCN(C)[SiH2]CO
reaction energy: 76 ± 3 kJ/mol
barrier: 462 ± 3 kJ/mol

reactant: CC1(CN)CCN([SiH2]CO)C1
product: C/C(=C/CN(C)[SiH2]CO)CN
reaction energy: 83 ± 3 kJ/mol
barrier: 491 ± 3 kJ/mol

---

reactant: O=C=C1CCOCN1
product: C=NC(=C=O)CCO
reaction energy: 18 ± 2 kJ/mol
barrier: 267 ± 2 kJ/mol

reactant: O=C=C1CCOCN1
product: C=CC(=C=O)NCO
reaction energy: 11 ± 2 kJ/mol
barrier: 339 ± 2 kJ/mol

reactant: O=C=C1CCOCN1
product: O=C=C1CCO[CH-][NH2+]1
reaction energy: 266 ± 2 kJ/mol
barrier: 361 ± 2 kJ/mol

---

reactant: CC1(O)N=C1N.CNC#CCBr
product: CN=C=C(CBr)[C@]1(N)N[C@]1(C)O
reaction energy: -163 ± 4 kJ/mol
barrier: 63 ± 4 kJ/mol

---

reactant: COCC(O)(O)C(=O)OC
product: COCC(=O)C(=O)OC.O
reaction energy: 63 ± 2 kJ/mol
barrier: 196 ± 2 kJ/mol

reactant: COCC(O)(O)C(=O)OC
product: COC[C@]1(O)O[C@@]1(O)OC
reaction energy: 119 ± 2 kJ/mol
barrier: 206 ± 2 kJ/mol

reactant: COCC(O)(O)C(=O)OC
product: CO.COCC(=O)O.[C-]#[O+]
reaction energy: 69 ± 2 kJ/mol
barrier: 228 ± 2 kJ/mol

reactant: COCC(O)(O)C(=O)OC
product: CO/C=C(\O)C(=O)OC.O
reaction energy: 50 ± 2 kJ/mol
barrier: 294 ± 2 kJ/mol

reactant: COCC(O)(O)C(=O)OC
product: COC(=O)C(O)(CO)OC
reaction energy: 1 ± 2 kJ/mol
barrier: 349 ± 2 kJ/mol

reactant: COCC(O)(O)C(=O)OC
product: COC.COC(=O)C(=O)O
reaction energy: 28 ± 2 kJ/mol
barrier: 362 ± 2 kJ/mol

reactant: COCC(O)(O)C(=O)OC
product: COC1OCOCC1(O)O
reaction energy: 37 ± 2 kJ/mol
barrier: 374 ± 2 kJ/mol

---

reactant: CC[C@H](C)[C@](C)(Cl)CN
product: CC/C(C)=C(\C)CN.Cl
reaction energy: 80 ± 3 kJ/mol
barrier: 193 ± 3 kJ/mol

reactant: CC[C@H](C)[C@](C)(Cl)CN
product: CCC(C)/C(C)=C/N.Cl
reaction energy: 62 ± 3 kJ/mol
barrier: 195 ± 3 kJ/mol

reactant: CC[C@H](C)[C@](C)(Cl)CN
product: C=C(CN)C(C)CC.Cl
reaction energy: 84 ± 3 kJ/mol
barrier: 207 ± 3 kJ/mol

reactant: CC[C@H](C)[C@](C)(Cl)CN
product: CC[C@@](C)(CN)[C@H](C)Cl
reaction energy: 13 ± 3 kJ/mol
barrier: 256 ± 3 kJ/mol

reactant: CC[C@H](C)[C@](C)(Cl)CN
product: C=N.CC[C@H](C)[C@H](C)Cl
reaction energy: 91 ± 3 kJ/mol
barrier: 452 ± 3 kJ/mol

---

reactant: C=C/C=C/CO.NC1=CNN1
product: C[C@H](/C=C/CO)[C@@H]1NNC1=N
reaction energy: -156 ± 3 kJ/mol
barrier: 108 ± 4 kJ/mol

reactant: C=C/C=C/CO.NC1=CNN1
product: C=C[C@H](CCO)[C@@H]1NNC1=N
reaction energy: -151 ± 3 kJ/mol
barrier: 124 ± 3 kJ/mol

reactant: C=C/C=C/CO.NC1=CNN1
product: C[C@H](/C=C/CO)[C@H]1NNC1=N
reaction energy: -151 ± 3 kJ/mol
barrier: 125 ± 3 kJ/mol

---

reactant: O=C(O)CC(O)(O)c1ccc(F)cc1
product: O.O=C(O)CC(=O)c1ccc(F)cc1
reaction energy: 44 ± 4 kJ/mol
barrier: 208 ± 4 kJ/mol

reactant: O=C(O)CC(O)(O)c1ccc(F)cc1
product: O=C1CC(O)(O)[C@H]2C=CC(F)=C[C@@H]2O1
reaction energy: 137 ± 4 kJ/mol
barrier: 341 ± 4 kJ/mol

reactant: O=C(O)CC(O)(O)c1ccc(F)cc1
product: CC(O)(O)c1ccc(F)cc1.O=C=O
reaction energy: -13 ± 4 kJ/mol
barrier: 342 ± 4 kJ/mol

reactant: O=C(O)CC(O)(O)c1ccc(F)cc1
product: O=C(O)C[C@]1(O)O[C@@]12C=CC(F)=CC2
reaction energy: 190 ± 4 kJ/mol
barrier: 355 ± 4 kJ/mol

---

reactant: C[C@H](Cl)[C@]1(C)BCN=C1F
product: BC/N=C(F)\C(C)=C(\C)Cl
reaction energy: 99 ± 3 kJ/mol
barrier: 114 ± 3 kJ/mol

reactant: C[C@H](Cl)[C@]1(C)BCN=C1F
product: CB1CN=C(F)[C@H]1[C@H](C)Cl
reaction energy: -54 ± 3 kJ/mol
barrier: 176 ± 3 kJ/mol

reactant: C[C@H](Cl)[C@]1(C)BCN=C1F
product: C=CCl.CC1=C(F)NCB1
reaction energy: 77 ± 3 kJ/mol
barrier: 235 ± 3 kJ/mol

---

reactant: On1cccc1
product: OC1C=CC=N1
reaction energy: -95 ± 2 kJ/mol
barrier: 203 ± 2 kJ/mol

reactant: On1cccc1
product: [O-][N+]1=CC=CC1
reaction energy: 41 ± 2 kJ/mol
barrier: 271 ± 2 kJ/mol

---

reactant: C#C[C@H]1CC[C@@]1(O)Br
product: Br.C#CC1CCC1=O
reaction energy: 42 ± 2 kJ/mol
barrier: 141 ± 2 kJ/mol

reactant: C#C[C@H]1CC[C@@]1(O)Br
product: Br.C#CC1CC=C1O
reaction energy: 101 ± 2 kJ/mol
barrier: 185 ± 2 kJ/mol

reactant: C#C[C@H]1CC[C@@]1(O)Br
product: C=C=CCCC(=O)Br
reaction energy: -85 ± 2 kJ/mol
barrier: 202 ± 2 kJ/mol

reactant: C#C[C@H]1CC[C@@]1(O)Br
product: C#CCCCC(=O)Br
reaction energy: -84 ± 2 kJ/mol
barrier: 307 ± 2 kJ/mol

reactant: C#C[C@H]1CC[C@@]1(O)Br
product: C#CC(CC)C(=O)Br
reaction energy: -70 ± 2 kJ/mol
barrier: 319 ± 2 kJ/mol

reactant: C#C[C@H]1CC[C@@]1(O)Br
product: C#CC1CC=C1Br.O
reaction energy: 90 ± 2 kJ/mol
barrier: 339 ± 3 kJ/mol

---

reactant: CC[C@H]1C[C@@]1(F)C(=O)Cl
product: C/C=C/C/C(F)=C(\O)Cl
reaction energy: 58 ± 3 kJ/mol
barrier: 168 ± 3 kJ/mol

reactant: CC[C@H]1C[C@@]1(F)C(=O)Cl
product: C/C=C\C/C(F)=C(\O)Cl
reaction energy: 60 ± 3 kJ/mol
barrier: 174 ± 3 kJ/mol